Loss of hydrogen bromide: 10 computed examples (electronic energies, gas phase; products apart; closed-shell steps only; from a machine-learned potential, ±0.6 kcal/mol)

barrier, reaction energy in kcal/mol
C=N[C@](S)(Br)[C@@H](Br)OC | Br.C=NC(=S)C(Br)OC | 28.9 | +13.5
CC(Br)C(N)N | Br.CC=C(N)N | 56.7 | +15.8
OC(Br)(C=S)CS | Br.OC(=C=S)CS | 45.7 | +30.7
C/C(=C/C(C)Br)CO | Br.C=C(/C=C/C)CO | 44.1 | +18.4
C=C(S)C(C)(N)Br | Br.C=C(N)C(=C)S | 20.7 | +20.6
CC[C@@H]1C[C@@H]([C@H](C)Br)C1 | Br.C=C[C@@H]1C[C@@H](CC)C1 | 51.8 | +24.8
OC(Br)(C=S)CS | Br.O=C(C=S)CS | 33.0 | +15.5
CCC(Br)C1=C(C)C1 | Br.CC/C=C1C=C/1C | 44.1 | +25.8
CCCC(Br)(/C=C(\C)O)OC | Br.C=C(O)/C=C(/CCC)OC | 20.6 | +16.4
CCC(Br)C1=C(C)C1 | Br.C=C1C/C1=C\CC | 37.2 | +19.6